Addition, calculated reaction energy and barrier (electronic energies, gas phase; relative to separate molecules; closed-shell steps only; ±0.8 kcal/mol)

reaction energy, barrier in kcal/mol
CSC1(S)C=C1.N=C1OCNO1 | CSC1(SC2(N)OCNO2)C=C1 | -14.4 | 20.6
CCC(=S)CS.S=CCl | CCC(=S)CSC(S)Cl | -17.6 | 24.6
C/C(O)=C/C=N.FCCC#CCl | C=C(O)C(C=N)/C(=C/Cl)CCF | -29.1 | 38.3
CC[Si](C)(S)Br.O=C=C/C=N\O | C[Si](S)(Br)CCC(=O)/C=C\NO | -18.0 | 68.6
CC/N=C(/N)S.CP1=CC=1[SiH3] | CC/N=C(\S)N[C@@H]1[C@@H]([SiH3])P1C | -29.4 | 72.3